Isomers by computed energy, kJ/mol (gas phase, electronic energies; best shapes found; ±3 kJ/mol)

isomer,energy
CB(C)C#CC(C)Br,0
CC=C=C(Br)B(C)C,11
CB(C)C1=C(Br)C1C,93

isomer,energy
C/C=C1\N=C[Si@@H](C)[C@H]1C,0
C=CC1=CCC([SiH2]C)N1,42
C/C=C1\N[C@H]2C[C@@H]1[Si@@H]2C,64
C/C=C1\[NH2+][C@H]2[CH-][C@@H]1[Si@@H]2C,348